Calculated reaction path (electronic energies, gas phase; from a machine-learned potential, ±0.6 kcal/mol)

C#CC(C)CN(C)CN → C#CC(C)CNC.C=N

Reactant (Å):
C 2.802 1.420 0.278
C 1.902 0.785 0.769
C 0.843 -0.011 1.389
C 1.435 -1.041 2.354
C -0.012 -0.725 0.340
N -0.549 0.148 -0.687
C -1.462 1.130 -0.133
C -1.194 -0.647 -1.731
N -1.465 0.058 -2.959
H 3.587 1.983 -0.162
H 0.206 0.664 1.963
H 2.093 -1.723 1.817
H 0.640 -1.621 2.822
H 2.014 -0.553 3.134
H -0.813 -1.264 0.877
H 0.611 -1.475 -0.153
H -0.931 1.810 0.530
H -2.289 0.663 0.425
H -1.882 1.731 -0.936
H -0.524 -1.476 -1.953
H -2.144 -1.073 -1.373
H -0.637 0.557 -3.253
H -2.205 0.736 -2.844

Transition state (Å), 54.5 kcal/mol above it:
C 2.336 1.743 -0.138
C 1.712 0.942 0.512
C 0.935 -0.041 1.268
C 1.847 -1.044 1.975
C -0.036 -0.795 0.356
N -0.813 0.067 -0.536
C -1.593 1.112 0.123
C -1.587 -0.692 -1.663
N -0.869 -0.189 -2.778
H 2.886 2.445 -0.713
H 0.361 0.497 2.027
H 2.456 -1.577 1.248
H 1.253 -1.769 2.531
H 2.512 -0.535 2.670
H -0.712 -1.391 0.974
H 0.526 -1.473 -0.290
H -0.936 1.793 0.658
H -2.316 0.679 0.814
H -2.117 1.670 -0.650
H -1.433 -1.757 -1.451
H -2.651 -0.457 -1.566
H -0.276 0.430 -1.527
H -1.462 0.421 -3.331

Product (Å), at 17.1 kcal/mol:
C 2.558 1.711 0.104
C 1.871 0.983 0.778
C 1.018 0.079 1.550
C 1.848 -0.961 2.301
C 0.008 -0.620 0.618
N -0.806 0.235 -0.222
C -1.622 1.182 0.523
C -1.730 -1.068 -3.039
N -1.362 -0.830 -4.232
H 3.176 2.353 -0.472
H 0.468 0.678 2.278
H 2.423 -1.564 1.600
H 1.194 -1.622 2.869
H 2.543 -0.486 2.990
H -0.658 -1.223 1.241
H 0.561 -1.304 -0.028
H -1.051 1.903 1.119
H -2.278 0.629 1.196
H -2.250 1.740 -0.169
H -1.204 -1.825 -2.468
H -2.544 -0.557 -2.528
H -0.198 0.741 -0.855
H -1.942 -0.098 -4.639

Bond lengths, start to saddle to product (Å; atoms in order): N6–C8 1.46, 1.56, 3.24; N9–H22 1.01, 1.52, 3.90; N6–H22 2.60, 1.18, 1.01